Loss of hydrogen cyanide: 6 computed examples (electronic energies, gas phase; products apart; closed-shell steps only; from a machine-learned potential, ±0.6 kcal/mol)

reaction energy, barrier in kcal/mol
C=N/C(F)=C(/N)OC=N → C#N.C=NC(F)C(N)=O: -13.5, 31.0
[C-]#[N+]C(Cl)/C(C)=C\C → C#N.C=C/C(C)=C/Cl: 0.3, 45.4
N#CC1N=C(F)CN1 → C#N.Fc1c[nH]cn1: 1.4, 47.4
C=NC1(COC)C=CC1 → C#N.COCC1=CCC1: 3.1, 48.5
C=NOC(CC)ON=C=CC → C#N.CC=C=NOC(O)CC: -28.0, 55.8
CC(C#N)(CC=N)C(O)=S → C#N.CC(C)(C#N)C(O)=S: 7.6, 108.0